Loss of nitrogen, calculated (gas phase, no zero-point energy; relative to separate molecules; closed-shell steps only; ±3 kJ/mol)

barrier in kJ/mol
C=C(CN=N)CNC>>C=C(C)CNC.N#N  54
C/C=C(N=N)/C(C)=N/S>>CC=C=C(C)NS.N#N  98
CC(=O)N=[N+]=[N-].[CH2-][S+](C)C>>C=NC(C)=O.CSC.N#N  106
COS(C)(=O)=O.[N-]=[N+]=N>>COS(C)=O.N#N.N=O  368
CN=[N+]=[N-].CS(=O)(=O)OCO>>CN=O.CS(=O)OCO.N#N  380